Computed barriers for different R in [R]COOC (loss of methanol) (gas phase, no zero-point energy; products apart; closed-shell steps only; lowest routes found; machine-learned potential)

R = fluoro: COOCF → CO.O=CF

R,barrier / eV,reaction energy / eV
trimethylsilyl,1.40 ± 0.09,-1.82 ± 0.02
fluoro,1.69 ± 0.09,-2.45 ± 0.02
propynyl,1.76 ± 0.09,-2.12 ± 0.01
vinyl,1.77 ± 0.09,-2.24 ± 0.01
benzyl,1.80 ± 0.09,-2.09 ± 0.02
allyl,1.81 ± 0.09,-2.10 ± 0.01
2-furyl,1.84 ± 0.09,-2.17 ± 0.02